Calculated start, saddle point and product (gas phase, electronic energies; ±0.5 kcal/mol)

N=C[SiH]1COCO1 → N/C=[Si]1\COCO1 ([1,3] hydrogen shift)

Start (Å)
N 0.425 2.812 -1.065
C 0.456 1.533 -1.153
Si -0.424 0.554 0.177
C 0.700 -0.588 1.173
O 0.565 -1.801 0.410
C -0.775 -1.944 0.020
O -1.271 -0.710 -0.468
H 0.957 3.249 -1.818
H 0.998 1.023 -1.957
H -1.266 1.480 0.948
H 1.758 -0.340 1.200
H 0.351 -0.741 2.200
H -1.390 -2.256 0.871
H -0.806 -2.685 -0.773

Saddle point (Å), 52.1 kcal/mol above the start
N 0.257 2.586 -0.909
C 0.529 1.355 -1.167
Si -0.546 0.518 0.243
C 0.641 -0.657 1.175
O 0.515 -1.860 0.397
C -0.839 -2.030 0.067
O -1.409 -0.798 -0.329
H 0.724 3.357 -1.382
H 1.236 1.116 -1.956
H -0.564 2.375 0.060
H 1.695 -0.388 1.185
H 0.321 -0.840 2.208
H -1.397 -2.408 0.930
H -0.882 -2.737 -0.758

Product (Å), +26.4 kcal/mol from the start
N 0.620 2.531 -0.941
C -0.132 1.406 -1.130
Si -0.772 0.278 0.108
C 0.488 -0.512 1.288
O 0.736 -1.744 0.591
C -0.474 -2.242 0.072
O -1.249 -1.201 -0.490
H 0.382 3.378 -1.424
H -0.653 1.404 -2.083
H 1.068 2.672 -0.054
H 1.440 0.007 1.374
H 0.101 -0.712 2.291
H -1.061 -2.718 0.866
H -0.213 -2.960 -0.700

Changing bonds at start, saddle and product (Å; atoms numbered as listed): Si3-H10 1.47, 1.87, 3.02; N1-H10 2.95, 1.29, 1.00